Easiest reactions found, calculated (electronic energies, gas phase; products apart; ±0.6 kcal/mol)

**CNOC1(O)CCO1**

| product | reaction energy (kcal/mol) | barrier (kcal/mol) | kind |
|---|---|---|---|
| CNOC(=O)CCO | -22.5 | 36.2 |  |
| C=C(O)ONC.C=O | 23.0 | 41.8 | retro-[2+2] cycloaddition |
| C=C.CNOC(=O)O | -7.0 | 66.6 | retro-[2+2] cycloaddition |